Lowest calculated barriers found (electronic energies, gas phase; reactants and products apart; closed-shell steps only; machine-learned potential)

reaction, reaction energy, barrier (kcal/mol)
C=C/C=C/OC.C=CC/C=C/C#N >> C=CC[C@@H]1[C@H](OC)C=CC[C@H]1C#N  -39.0 ± 0.9  22.8 ± 0.9
CC(C)(C)/C=C/C#N.CCO >> CC(O)C(=N)/C=C/C(C)(C)C  -12.1 ± 0.8  80.7 ± 2.1
C=P.CN(C)/C=C/C#N >> CN(C)C1C=C=NPC1  6.3 ± 0.6  25.6 ± 0.6
C=P.CN(C)/C=C/C#N >> CN(C)C1C=C=NCP1  16.4 ± 0.6  28.8 ± 0.6
C=P.CN(C)/C=C/C#N >> CPN=C=C=CN(C)C  1.5 ± 0.6  31.4 ± 0.7
C=P.CN(C)/C=C/C#N >> C=PC(C#N)CN(C)C  -16.6 ± 0.6  37.4 ± 0.6
C=P.CN(C)/C=C/C#N >> C=PC(=N)/C=C/N(C)C  -8.0 ± 0.6  38.1 ± 0.7
C=P.CN(C)/C=C/C#N >> CN(C)C=C=C=NCP  18.3 ± 0.6  40.9 ± 0.7
C=P.CN(C)/C=C/C#N >> CN(C)/C=C/C12C[PH]1=N2  -16.1 ± 0.6  44.3 ± 0.6
C=P.CN(C)/C=C/C#N >> CP/C(C#N)=C\N(C)C  -28.8 ± 0.7  52.0 ± 0.7
C=CC(F)(CC)CC >> C/C=C(\F)CC.C=C  25.7 ± 0.6  61.4 ± 0.6
C=CC(F)(CC)CC >> C=C/C(=C/C)CC.F  12.6 ± 0.6  63.8 ± 0.6
C=CC(F)(CC)CC >> CCC(=CCF)CC  4.9 ± 0.6  64.2 ± 0.6
C=CC(F)(CC)CC >> C=C=C(CC)CC.F  25.9 ± 0.6  68.3 ± 0.6
C=CC(F)(CC)CC >> CC[C@]1(F)CC[C@@H]1C  0.6 ± 0.6  81.3 ± 2.1
C=CC(F)(CC)CC >> CC[C@]1(F)CC[C@H]1C  1.0 ± 0.6  99.8 ± 0.6
C=CC(F)(CC)CC >> CCC1(F)CCCC1  -16.6 ± 0.6  102.5 ± 0.6
C=C(N)C(N)=S.CCCC(=N)Br >> CCCC(N)(Br)CC(=N)C(N)=S  -18.4 ± 0.8  28.5 ± 0.8
C=C(N)C(N)=S.CCCC(=N)Br >> CCCC(Br)NCC(=N)C(N)=S  -16.3 ± 0.8  53.0 ± 0.8
N#C/C=C\Cl.Oc1ccccc1 >> N=C(/C=C\Cl)C1C=CC=CC1=O  12.1 ± 0.8  33.0 ± 0.9
N#C/C=C\Cl.Oc1ccccc1 >> O[C@]12C=CC=C[C@H]1[C@H](Cl)C=C=N2  47.5 ± 0.9  53.5 ± 0.8
N#C/C=C\Cl.Oc1ccccc1 >> OC1=C[C@H]2N=C=C[C@H](Cl)[C@H]2C=C1  48.5 ± 0.9  57.0 ± 0.8
N#C/C=C\Cl.Oc1ccccc1 >> O[C@]12C=CC=C[C@H]1N=C=C[C@H]2Cl  51.6 ± 0.9  62.9 ± 0.9
N#C/C=C\Cl.Oc1ccccc1 >> OC1(N=C=C=CCl)C=CC=CC1  50.0 ± 0.8  68.2 ± 0.8